Calculated reactions, lowest barriers found (gas phase, electronic energies; relative to separate molecules; from a machine-learned potential, ±4 kJ/mol)

reaction, barrier, reaction energy (kJ/mol)
CBC.O=C(O)Cc1ccccc1 -> CB(C)OC(O)Cc1ccccc1 | 18 | -166
CBC.O=C(O)Cc1ccccc1 -> CB(C)C1C=CC(CC(=O)O)=CC1 | 97 | 10
CBC.O=C(O)Cc1ccccc1 -> CB(C)C1(CC(=O)O)C=CCC=C1 | 180 | 7
CBC.O=C(O)Cc1ccccc1 -> CBCC1(CC(=O)O)C=CCC=C1 | 280 | 50